Computed reactant, transition state and product (gas phase, electronic energies; machine-learned potential, ±2 kJ/mol)

BC1=NCOC1(C)C → CC1(C)[BH2-]C#[N+]CO1 ([1,2] shift of a group)

Start (Å)
B -1.967 -0.767 -1.001
C -0.814 0.209 -0.626
N -0.864 1.447 -0.976
C 0.297 2.106 -0.417
O 1.154 1.115 0.123
C 0.408 -0.102 0.218
C 0.013 -0.369 1.666
C 1.250 -1.231 -0.347
H -2.774 -0.417 -1.794
H -2.034 -1.839 -0.491
H 0.827 2.658 -1.194
H -0.041 2.807 0.352
H 0.907 -0.484 2.274
H -0.578 -1.282 1.738
H -0.575 0.458 2.061
H 1.529 -1.015 -1.376
H 0.698 -2.171 -0.317
H 2.157 -1.345 0.244

Saddle point (Å), 78 kJ/mol above the start
B -1.550 -0.773 -0.984
C -1.282 0.642 -0.747
N -1.070 1.852 -0.663
C 0.261 2.132 -0.130
O 1.032 0.962 -0.249
C 0.275 -0.178 0.036
C -0.069 -0.291 1.509
C 1.058 -1.363 -0.485
H -1.259 -1.219 -2.045
H -2.052 -1.427 -0.131
H 0.748 2.911 -0.708
H 0.148 2.450 0.909
H 0.857 -0.262 2.086
H -0.581 -1.229 1.710
H -0.712 0.522 1.844
H 1.259 -1.253 -1.547
H 0.523 -2.294 -0.317
H 2.009 -1.404 0.048

Product (Å), 51 kJ/mol from the start
B -1.321 -0.606 -0.896
C -1.560 0.897 -0.825
N -1.152 2.002 -0.658
C 0.276 2.051 -0.146
O 0.897 0.861 -0.424
C 0.189 -0.312 -0.020
C -0.087 -0.294 1.474
C 1.078 -1.473 -0.417
H -1.125 -0.968 -2.019
H -1.997 -1.303 -0.201
H 0.797 2.846 -0.665
H 0.180 2.265 0.919
H 0.833 -0.086 2.022
H -0.465 -1.267 1.781
H -0.839 0.445 1.751
H 1.339 -1.403 -1.470
H 0.557 -2.414 -0.248
H 1.992 -1.465 0.180

Changing bonds at start, saddle and product (Å; atoms numbered as listed): C2-C6 1.52, 1.93, 2.27; B1-C6 2.75, 2.17, 1.77